Easiest reactions found, calculated (gas phase, no zero-point energy; reactants and products apart; closed-shell steps only; from a machine-learned potential)

Start: CN(C)[C@@]1(C)C[C@@H]1Br

| product | barrier (kcal/mol) | reaction energy (kcal/mol) | kind |
|---|---|---|---|
| C=CC(C)(Br)N(C)C | 26 ± 1 | -12 ± 1 |  |
| CC(/C=C/Br)N(C)C | 63 ± 1 | -3 ± 1 |  |
| C/C(=C\CBr)N(C)C | 67 ± 1 | -12 ± 1 |  |
| C=C1CC1Br.CNC | 72 ± 1 | 35 ± 1 | loss of dimethylamine |

---

Start: C=C(CC=S)CCC

| product | barrier (kcal/mol) | reaction energy (kcal/mol) | kind |
|---|---|---|---|
| CCC=C1CC(S)C1 | 47 ± 1 | 5 ± 1 |  |
| CC/C=C1/CCSC1 | 53 ± 2 | -17 ± 1 |  |
| CCCC1C=CSC1 | 57 ± 1 | -18 ± 1 |  |
| C#CCCC.C=CS | 62 ± 1 | 38 ± 1 |  |

---

Start: CCCC(ON)=C1CC1

| product | barrier (kcal/mol) | reaction energy (kcal/mol) | kind |
|---|---|---|---|
| C=C.C=C(ON)C1CC1 | 54 ± 1 | 16 ± 1 | loss of ethylene |

---

Start: C=C1C(C)N1C.FC1=C(CS)P1

| product | barrier (kcal/mol) | reaction energy (kcal/mol) | kind |
|---|---|---|---|
| C[C@@H]1N(C)[C@]1(C)[C@]1(F)P=C1CS | 20 ± 1 | -54 ± 1 | addition |
| C[C@@H]1[C@@H](C[C@]2(F)P=C2CS)N1C | 22 ± 1 | -51 ± 1 | addition |
| C[C@@H]1[C@@H](C[C@@]2(CS)P=C2F)N1C | 25 ± 1 | -41 ± 1 | addition |